Calculated reaction path (gas phase, no zero-point energy; from a machine-learned potential, ±0.7 kcal/mol)

CCC1(C)N=C(Cl)C2=C1C2 → CCC1=NC(Cl)=C2CC12C ([1,5] shift of a group)

Start (Å)
C 2.36 0.10 -0.32
C 1.01 0.68 0.07
C -0.19 -0.16 -0.38
C -0.23 -0.39 -1.88
N -0.11 -1.48 0.31
C -1.05 -1.49 1.19
Cl -1.25 -2.79 2.29
C -1.95 -0.34 1.12
C -1.46 0.45 0.17
C -1.99 1.14 1.41
H 2.48 -0.90 0.08
H 2.48 0.06 -1.40
H 3.16 0.73 0.08
H 0.95 0.80 1.15
H 0.88 1.68 -0.36
H 0.62 -0.99 -2.20
H -1.14 -0.91 -2.16
H -0.21 0.57 -2.40
H -2.94 1.64 1.34
H -1.30 1.57 2.13

Saddle point (Å), 41.9 kcal/mol above the start
C 2.54 -0.31 -0.65
C 1.52 0.60 0.01
C 0.18 -0.05 0.20
C -0.71 0.04 -1.48
N 0.12 -1.33 0.73
C -1.10 -1.41 1.27
Cl -1.53 -2.82 2.15
C -1.96 -0.34 0.95
C -1.10 0.56 0.35
C -2.20 1.11 1.22
H 2.66 -1.22 -0.06
H 2.23 -0.61 -1.65
H 3.50 0.19 -0.73
H 1.87 0.90 1.00
H 1.38 1.52 -0.56
H 0.22 0.11 -2.03
H -1.18 -0.94 -1.54
H -1.38 0.83 -1.80
H -3.04 1.57 0.72
H -1.93 1.57 2.16

Product (Å), -20.5 kcal/mol from the start
C 2.28 -0.73 -1.02
C 1.75 0.28 0.01
C 0.42 -0.14 0.56
C -1.04 0.85 -1.33
N 0.35 -1.13 1.44
C -0.98 -1.36 1.61
Cl -1.52 -2.29 2.93
C -1.81 -0.63 0.76
C -0.87 0.29 0.06
C -2.04 0.75 1.09
H 2.37 -1.71 -0.56
H 1.61 -0.81 -1.87
H 3.25 -0.42 -1.39
H 2.44 0.34 0.84
H 1.67 1.27 -0.44
H -0.57 1.83 -1.42
H -0.59 0.18 -2.07
H -2.09 0.95 -1.57
H -2.74 1.36 0.54
H -1.79 1.11 2.08

Bond lengths, start to saddle to product (Å; atoms in order): C3-C4 1.52, 1.90, 2.58; C4-C9 2.54, 1.94, 1.51


C[C@@H]1CC[C@@H](C=O)C1 → C=C(C)CC/C=C\O

Start (Å)
C -0.19 -2.28 -0.61
C -0.08 -0.92 0.04
C -1.38 -0.12 0.05
C -0.97 1.35 0.25
C 0.54 1.40 -0.04
C 1.38 1.58 1.20
O 0.97 1.66 2.33
C 0.88 0.04 -0.66
H 0.76 -2.82 -0.58
H -0.94 -2.90 -0.11
H -0.49 -2.18 -1.65
H 0.25 -1.04 1.08
H -1.87 -0.24 -0.92
H -2.08 -0.47 0.81
H -1.52 2.02 -0.41
H -1.15 1.67 1.28
H 0.82 2.22 -0.71
H 2.48 1.60 1.01
H 1.93 -0.24 -0.55
H 0.66 0.05 -1.73

Saddle point (Å), 68.1 kcal/mol above the start
C -0.09 -2.32 0.01
C -0.09 -0.82 -0.21
C -1.37 -0.02 -0.14
C -0.97 1.49 -0.03
C 0.53 1.72 0.01
C 1.27 1.29 1.09
O 0.80 0.35 1.85
C 0.85 -0.18 -1.02
H 0.93 -2.70 0.05
H -0.59 -2.57 0.94
H -0.61 -2.84 -0.80
H 0.40 -0.42 0.99
H -1.99 -0.17 -1.03
H -1.96 -0.33 0.72
H -1.39 2.05 -0.87
H -1.40 1.90 0.88
H 0.96 2.48 -0.63
H 2.32 1.56 1.20
H 1.86 -0.56 -1.09
H 0.56 0.47 -1.84

Product (Å), 23.9 kcal/mol from the start
C -0.46 -2.47 -0.17
C -0.10 -1.06 -0.52
C -1.10 -0.03 -0.06
C -0.80 1.43 -0.39
C 0.18 2.18 0.48
C 1.10 1.74 1.35
O 1.46 0.47 1.66
C 1.02 -0.76 -1.19
H 0.28 -3.18 -0.54
H -0.55 -2.59 0.91
H -1.43 -2.73 -0.60
H 1.20 -0.12 0.94
H -2.06 -0.29 -0.50
H -1.24 -0.14 1.02
H -0.50 1.51 -1.44
H -1.74 1.98 -0.32
H 0.11 3.26 0.42
H 1.65 2.46 1.94
H 1.70 -1.54 -1.50
H 1.29 0.26 -1.43

Bond lengths, start to saddle to product (Å; atoms in order): C2-H12 1.09, 1.37, 2.17; C5-C8 1.54, 2.18, 3.48; O7-H12 3.06, 1.22, 0.97


C#CCC(=C)CC1O[B-]1(O)O → C#CCC(=C)C[CH-]OB(O)O (ring opening)

Start (Å)
C 1.01 0.93 2.39
C 0.59 0.74 1.13
C -0.68 0.03 0.77
C -0.43 -1.36 0.22
O 0.20 -1.37 -1.11
C 1.46 1.15 -0.04
C 0.96 2.37 -0.69
C 0.56 3.38 -1.21
B -1.15 -1.95 -1.04
O -1.23 -3.37 -1.35
O -2.27 -1.25 -1.61
H 1.97 1.38 2.60
H 0.40 0.62 3.23
H -1.31 -0.05 1.66
H -1.23 0.60 0.02
H 0.14 -1.98 0.93
H 2.48 1.33 0.30
H 1.45 0.34 -0.77
H 0.18 4.25 -1.68
H -0.34 -3.72 -1.29
H -2.61 -1.80 -2.31

Saddle point (Å), 23.1 kcal/mol above the start
C 0.97 1.16 2.48
C 0.55 0.77 1.27
C -0.74 0.04 1.03
C -0.51 -1.44 0.68
O -0.14 -1.51 -0.80
C 1.45 0.96 0.07
C 1.10 2.15 -0.71
C 0.82 3.15 -1.33
B -1.18 -1.96 -1.51
O -1.03 -3.03 -2.39
O -2.42 -1.35 -1.55
H 1.95 1.59 2.64
H 0.33 1.03 3.35
H -1.35 0.10 1.94
H -1.31 0.50 0.22
H 0.43 -1.76 1.15
H 2.49 1.05 0.39
H 1.36 0.08 -0.58
H 0.56 4.02 -1.87
H -0.15 -3.39 -2.23
H -3.01 -1.87 -2.10

Product (Å), 21.0 kcal/mol from the start
C 1.09 1.10 2.55
C 0.60 0.67 1.37
C -0.76 0.05 1.22
C -0.71 -1.47 0.93
O -0.31 -1.63 -0.52
C 1.49 0.66 0.15
C 1.03 1.59 -0.89
C 0.65 2.35 -1.74
B -1.20 -1.58 -1.50
O -0.80 -1.90 -2.80
O -2.53 -1.21 -1.37
H 2.11 1.45 2.65
H 0.47 1.10 3.44
H -1.32 0.21 2.14
H -1.32 0.54 0.42
H 0.18 -1.86 1.44
H 2.52 0.93 0.43
H 1.49 -0.34 -0.27
H 0.28 3.00 -2.49
H 0.13 -2.13 -2.77
H -2.94 -1.25 -2.23

Changing bonds at start, saddle and product (Å; atoms numbered as listed): C4-B9 1.57, 2.35, 2.48